Loss of hydrogen sulfide, calculated barrier and reaction energy (gas phase, no zero-point energy; products apart; closed-shell steps only)

(barrier, reaction energy; kcal/mol)
FC1(OCCS)CC1 | C=COC1(F)CC1.S | 77.1 ± 0.6 | 19.9 ± 0.6
C[BH-]1[SH+]C1CCBCF | CB/C=C/CBCF.S | 47.5 ± 0.7 | 18.9 ± 0.7
CC(C)(C)/C(N)=N/CS | C=NC(=N)C(C)(C)C.S | 32.9 ± 0.6 | 24.5 ± 0.6
C=C(S)C(C)CC | C#CC(C)CC.S | 84.5 ± 0.6 | 33.9 ± 0.5
CC1=C(NS)CC1 | C=C1CCC1=N.S | 46.8 ± 2.1 | 6.0 ± 0.5
NB1CCC1S | NB1C=CC1.S | 68.8 ± 0.5 | 21.6 ± 0.4
C=C(C=O)CCS | C=CC(=C)C=O.S | 75.0 ± 0.5 | 20.2 ± 0.5
CO/C(CN)=N/C(F)S | COC(=C\N)/N=C\F.S | 49.0 ± 0.7 | 21.9 ± 0.6
CC(C)(S)CNC#N | CC(C)=CNC#N.S | 72.8 ± 0.6 | 20.1 ± 0.6
C=C1[C@H](N)[C@@]1(CO)C(S)S | C=C1[C@H](N)[C@]1(C=S)CO.S | 47.5 ± 0.7 | 15.5 ± 0.7
CC1(S)CCN=N1 | CC1=NN=CC1.S | 48.2 ± 0.5 | 11.1 ± 0.5
CC(C)/C=C(\NCP)C(O)S | CC(C)/C=C(/C=O)NCP.S | 42.4 ± 0.8 | 8.2 ± 0.8